Loss of methanol: 6 computed examples (electronic energies, gas phase; products apart; closed-shell steps only; machine-learned potential)

barrier, reaction energy in kJ/mol
CCC(C)(CPCO)OC>>C=C(CC)CPCO.CO  275 ± 3  73 ± 3
C=C(CN)CCOC>>C=C1CCNC1.CO  336 ± 2  26 ± 2
COC(C)(C)C(O)O>>C=C(C)C(O)O.CO  287 ± 1  88 ± 1
C=C(Br)[C@@](Cl)(OC)[C@@H](C)Br>>C=C(Br)/C(Cl)=C(\C)Br.CO  317 ± 3  79 ± 3
COC(O[SiH3])C(C)C>>CC(C)/C=[O+]/[SiH2-].CO  280 ± 2  290 ± 2
C/C=C(/C)C(=N)OC>>C/C=C(/C)C#N.CO  261 ± 2  41 ± 2